Calculated barriers (electronic energies, gas phase; closed-shell steps only; from a machine-learned potential, ±2 kJ/mol)

reaction, barrier (kJ/mol)
NN1C=CCCC1=O>>N[N+]1=CCCC=C1[O-]  256
NN1C=CCCC1=O>>N/N=C/C=C\CC=O  288
NN1C=CCCC1=O>>[NH3+]N1[C-]=CCCC1=O  291
NN1C=CCCC1=O>>NN1C=CCC=C1O  296
NN1C=CCCC1=O>>C=C/C=[N+](/N)C(=C)[O-]  299
NN1C=CCCC1=O>>N=[N+]1[CH-]CCCC1=O  363
NN1C=CCCC1=O>>N=N/C=C\CC[C]O  451